Isomers by computed energy, kJ/mol (gas phase, no zero-point energy; best shapes found; ±1.3 kJ/mol)

isomer,energy
C[C@@H]1C[C@@H]2CO[C@H]1C2,0
COCC1CC=CC1,67
CO[C@H]1[C@@H]2CC[C@H]1C2,113

isomer,energy
C=C(C)OC(=O)CC,0
C=CCOC(=O)CC,14
CCC(=O)OC1CC1,43
C/C=C(/O)OC1CC1,161